Easiest reactions found, calculated (gas phase, electronic energies; reactants and products apart; closed-shell steps only; machine-learned potential)

From BN1CCC1C.C1=NC12CCS2
1. C[C@H]1CCN1BN1C[C@@]12CCS2; activation energy 24 ± 1 kcal/mol   ΔE -55 ± 1 kcal/mol  (addition)
From ClC1CCN1Br
1. BrN1C=CC1.Cl; activation energy 40 ± 1 kcal/mol   ΔE 25 ± 1 kcal/mol  (loss of hydrogen chloride)
2. ClCC/C=N/Br; activation energy 65 ± 2 kcal/mol   ΔE -13 ± 1 kcal/mol
From C=C(CN)[C@H]1S[C@H]1C
1. C=C(CN)CC(C)=S; activation energy 51 ± 1 kcal/mol   ΔE 0 ± 1 kcal/mol
From C[C@H]1NC[C@H](C(=O)F)[C@H]1C#N
1. C/C=N/CC(C=C=N)C(=O)F; activation energy 65 ± 1 kcal/mol   ΔE 36 ± 1 kcal/mol
2. C=C[C@H](C#N)[C@H](CN)C(=O)F; activation energy 75 ± 1 kcal/mol   ΔE 18 ± 1 kcal/mol
3. C.N#C[C@H]1C=NC[C@@H]1C(=O)F; activation energy 90 ± 2 kcal/mol   ΔE 16 ± 1 kcal/mol  (loss of methane)
4. C[C@@H]1[C@@H]2C(=N)N1C[C@@H]2C(=O)F; activation energy 97 ± 1 kcal/mol   ΔE 33 ± 1 kcal/mol
5. C[C@H]1NC[C@H](F)[C@H]1C#N.[C-]#[O+]; activation energy 98 ± 1 kcal/mol   ΔE 18 ± 1 kcal/mol  (loss of carbon monoxide)
6. C[C@H]1NC[C@@]2(C(=O)F)C(=N)[C@@H]12; activation energy 99 ± 1 kcal/mol   ΔE 35 ± 1 kcal/mol